Computed reactions, easiest found (gas phase, electronic energies; reactants and products apart; closed-shell steps only)

product, barrier, reaction energy (kcal/mol)

C/C(=C\F)N=N.N=CC1COC1
C/C(CF)=N/N[C@H]1OC[C@H]1C=N	56.2 ± 0.8	-33.9 ± 0.8  (addition)

---

CCC(F)F
C/C=C\F.F	68.7 ± 0.3	21.7 ± 0.3  (loss of hydrogen fluoride)
C/C=C/F.F	69.1 ± 0.3	22.4 ± 0.3  (loss of hydrogen fluoride)
CC(F)CF	98.5 ± 0.4	8.3 ± 0.3
F.FC1CC1	107.1 ± 0.4	31.8 ± 0.3  (loss of hydrogen fluoride)
C=CF.CF	114.6 ± 0.4	37.4 ± 0.4  (loss of fluoromethane)

---

CO/C=C\N=S.NC1=C(Cl)SN1
CO[C@H]1C=NS[C@]2(N)NS[C@]12Cl	12.5 ± 2.2	-48.7 ± 2.2  ([4+2] cycloaddition)
COC/C=N\SN1SC(Cl)=C1N	28.1 ± 2.2	-21.4 ± 2.2  (addition)
CO/C=C\NSNC1=C(Cl)SN1	37.3 ± 2.2	-20.4 ± 2.2  (addition)

---

S=C1NS[C@H]2N[C@]1(Cl)O2
N=CSNC(=S)C(=O)Cl	27.5 ± 0.6	-23.5 ± 0.7
N=C(Cl)C(=S)NSC=O	30.7 ± 0.6	-24.9 ± 0.7
SC1=NS[C@H]2N[C@]1(Cl)O2	32.6 ± 0.6	0.8 ± 0.6  ([1,3] hydrogen shift)

---

CCPCCNOC
CCPCC=N.CO	60.4 ± 0.6	-22.7 ± 0.6  (loss of methanol)
CCPCNCOC	84.9 ± 0.7	-28.1 ± 0.6

---

O=C1SC2NN12
O=C=NNC=S	22.5 ± 0.4	-21.4 ± 0.4
N=CN1SC1=O	41.6 ± 2.0	-12.7 ± 0.4
C1=NN1.O=C=S	43.3 ± 0.5	6.2 ± 0.4  (retro-[2+2] cycloaddition)

---

COC(=O)CCc1cccs1
C=C(OC)OC1C=CSC1=C	72.3 ± 0.8	56.5 ± 0.8  ([3,3] sigmatropic shift)
CO/C(O)=C\Cc1cccs1	75.2 ± 0.8	28.8 ± 0.8  ([1,3] hydrogen shift)
C=CC(=O)OC.c1ccsc1	77.0 ± 2.1	26.0 ± 0.8
CO.O=C=CCc1cccs1	78.7 ± 0.8	43.6 ± 0.8  (loss of methanol)
CO[C@]1(O)C[C@@H]1c1cccs1	86.0 ± 0.8	37.8 ± 0.8
C#CCC(=S)CCC(=O)OC	91.0 ± 0.8	51.2 ± 0.8
CO[C@]1(O)CC=C2SC=C[C@@H]21	100.1 ± 0.8	33.8 ± 0.8

---

CSCCP(=O)(O)O
CSCCP(=O)([O-])[OH2+]	50.6 ± 0.6	34.2 ± 0.6  ([1,3] hydrogen shift)
OP1(O)(O)CCSC1	59.7 ± 0.6	31.7 ± 0.6
CSCC=P(O)(O)O	62.8 ± 0.6	40.0 ± 0.6  ([1,3] hydrogen shift)
CCSC.O=P(=O)O	69.9 ± 0.6	43.5 ± 0.6
C=S.CCP(=O)(O)O	79.0 ± 2.1	26.4 ± 0.6

---

O=CC1=C=CN=N1
C#C/C(=C\[O-])[N+]#N	13.7 ± 2.1	-46.3 ± 2.1  (ring opening)
O=C=C1C=CN=N1	15.9 ± 2.1	-79.0 ± 2.1  ([1,3] hydrogen shift)
N#[N+]C=C=C=C[O-]	18.4 ± 2.1	-42.1 ± 2.1  (ring opening)
O=CC1=NN=C=C1	62.1 ± 2.1	-11.5 ± 2.1  ([1,5] hydrogen shift)
O=Cc1c#c[nH]n1	64.3 ± 2.1	8.0 ± 2.1  ([1,5] hydrogen shift)

---

CO[C@]1(O)C[C@H]1[C@@H](C)F
COC(=O)CCC(C)F	50.2 ± 0.6	-37.0 ± 0.6
CO.C[C@@H](F)[C@@H]1CC1=O	50.5 ± 0.6	25.2 ± 0.6  (loss of methanol)
COC(=O)[C@@H](C)[C@@H](C)F	54.2 ± 0.6	-36.8 ± 0.6
C=C[C@@H]1C[C@@]1(O)OC.F	58.8 ± 0.6	16.2 ± 0.6  (loss of hydrogen fluoride)
C/C=C1/CC1(O)OC.F	68.9 ± 0.6	27.2 ± 0.6  (loss of hydrogen fluoride)
COC1=C[C@H]1[C@@H](C)F.O	83.3 ± 0.7	41.1 ± 0.6  (loss of water)

---

C[C@H]1C2=C1[C@H](C)OC2
C/C=C1\[C@@H](C)[C@@H]1C=O	48.1 ± 2.0	-40.3 ± 0.4
C=C1[C@@H](C(C)=O)[C@H]1C	49.8 ± 2.0	-42.4 ± 0.3
C=CC1=C(CO)C1C	59.3 ± 0.3	-15.5 ± 0.4

---

CC1=C=C(O)C(C)=NC1
CC1=CC(=O)C(C)=NC1	19.2 ± 0.6	-52.8 ± 0.6  ([1,3] hydrogen shift)
C=N/C(C)=C(/O)C#CC	29.3 ± 0.6	-0.3 ± 0.6  (ring opening)
C=C(C)C#CO.CC#N	41.2 ± 0.6	8.6 ± 0.6  (retro-[4+2] cycloaddition)